Substituent effects on [R]C=COCC=C, calculated (gas phase, no zero-point energy; closed-shell steps only; lowest routes found; from a machine-learned potential)

R = hydroxymethyl: C=CCO/C=C/CO → OCCC1C=CCO1

barrier, kJ/mol
C=CCO/C=C/[SiH3] → [SiH3]CC1C=CCO1: 371 ± 2
C=CCO/C=C/C1CC1 → C1=CC(CC2CC2)OC1: 375 ± 2
C=CCO/C=C/C(F)(F)F → FC(F)(F)CC1C=CCO1: 375 ± 3
C=CCO/C=C/CO → OCCC1C=CCO1: 377 ± 2
C#CC/C=C/OCC=C → C#CCCC1C=CCO1: 381 ± 2
C=CCO/C=C/C#N → N#CCC1C=CCO1: 393 ± 2
C=CCO/C=C/N(C)C → CN(C)CC1C=CCO1: 417 ± 3